Loss of methanol, calculated (electronic energies, gas phase; closed-shell steps only; ±0.6 kcal/mol)

barrier in kcal/mol
COC(C)C1=CCCN1 → C/C=C1\C=CCN1.CO: 90
CCC(NSS)(OC)PC=O → CC/C(NSS)=P\C=O.CO: 46
C=C=C(NCN)OC → C=C=C=NCN.CO: 64
COC1(CC#N)CN1 → CO.N#C/C=C1\CN1: 67
C/C=C(\Cl)C(C)OC → C=C/C(Cl)=C/C.CO: 83
CO/C(C)=C(\C)O → C=C=C(C)O.CO: 76